Lowest calculated barriers found (gas phase, electronic energies; relative to the pair in contact; products in contact; closed-shell steps only)

CCl.C[O-]
1. COC.[Cl-]; reaction energy -179 ± 1 kJ/mol; barrier 7 ± 1 kJ/mol
2. C.C=O.[Cl-]; reaction energy -201 ± 1 kJ/mol; barrier 158 ± 1 kJ/mol

* * *

COC(=O)CCl.C[O-]
1. CO.[CH2-]OC(=O)CCl; reaction energy 27 ± 2 kJ/mol; barrier 30 ± 2 kJ/mol

* * *

C[O-].ClCc1ccco1
1. CO.Cl[CH-]c1ccco1; reaction energy -13 ± 3 kJ/mol; barrier 4 ± 3 kJ/mol
2. CO.ClCc1[c-]cco1; reaction energy 1 ± 3 kJ/mol; barrier 9 ± 3 kJ/mol
3. CO.ClCc1c[c-]co1; reaction energy 10 ± 3 kJ/mol; barrier 16 ± 3 kJ/mol
4. C=C1C=CC(OC)O1.[Cl-]; reaction energy -178 ± 3 kJ/mol; barrier 35 ± 3 kJ/mol

* * *

CSCCl.C[O-]
1. CO.CS[CH-]Cl; reaction energy 7 ± 2 kJ/mol; barrier 14 ± 2 kJ/mol
2. CO.[CH2-]SCCl; reaction energy 30 ± 2 kJ/mol; barrier 35 ± 2 kJ/mol
3. COCSC.[Cl-]; reaction energy -172 ± 2 kJ/mol; barrier 52 ± 2 kJ/mol
4. C=S.COC.[Cl-]; reaction energy -84 ± 2 kJ/mol; barrier 92 ± 2 kJ/mol
5. COCCl.C[S-]; reaction energy -59 ± 2 kJ/mol; barrier 137 ± 2 kJ/mol
6. COC.[S-]CCl; reaction energy -75 ± 2 kJ/mol; barrier 229 ± 2 kJ/mol

* * *

C[O-].N#Cc1ccc(CCl)cc1
1. CO.N#Cc1c[c-]c(CCl)cc1; reaction energy 24 ± 4 kJ/mol; barrier 28 ± 4 kJ/mol
2. COC1C=C(C#N)[CH-]C=C1CCl; reaction energy 2 ± 4 kJ/mol; barrier 35 ± 4 kJ/mol
3. CO.N#Cc1[c-]cc(CCl)cc1; reaction energy 29 ± 4 kJ/mol; barrier 41 ± 4 kJ/mol

* * *

C[O-].ClCOc1ccccc1
1. CO.Cl[CH-]Oc1ccccc1; reaction energy 16 ± 3 kJ/mol; barrier 27 ± 3 kJ/mol
2. CO.ClCOc1[c-]cccc1; reaction energy 27 ± 3 kJ/mol; barrier 29 ± 3 kJ/mol
3. CO.ClCOc1c[c-]ccc1; reaction energy 68 ± 3 kJ/mol; barrier 71 ± 3 kJ/mol

* * *

CCCl.C[O-]
1. CCOC.[Cl-]; reaction energy -178 ± 1 kJ/mol; barrier 19 ± 2 kJ/mol
2. C=C.CO.[Cl-]; reaction energy -159 ± 1 kJ/mol; barrier 23 ± 1 kJ/mol
3. COC.[CH2-]Cl; reaction energy 137 ± 2 kJ/mol; barrier 357 ± 2 kJ/mol

* * *

CC(=O)OCCl.C[O-]
1. CC(=O)O[CH-]Cl.CO; reaction energy 6 ± 2 kJ/mol; barrier 13 ± 2 kJ/mol

* * *

C=[O+]C.ClCBr
1. C[O+](CCl)CBr; reaction energy -4 ± 2 kJ/mol; barrier 126 ± 2 kJ/mol
2. C.C=O.Cl[CH+]Br; reaction energy 116 ± 2 kJ/mol; barrier 276 ± 2 kJ/mol

* * *

C=[O+]C.CSCCl
1. C=[S+]C.COCCl; reaction energy -13 ± 2 kJ/mol; barrier 3 ± 2 kJ/mol
2. C=O.C=[S+]C.CCl; reaction energy 19 ± 2 kJ/mol; barrier 200 ± 2 kJ/mol

* * *

C=[O+]C.N#CCCl
1. C/[O+]=C/C(=N)CCl; reaction energy 1 ± 2 kJ/mol; barrier 249 ± 2 kJ/mol

* * *

C=[O+]C.OCCl
1. C[O+](CO)CCl; reaction energy -20 ± 2 kJ/mol; barrier 49 ± 2 kJ/mol
2. C[OH+]COCCl; reaction energy -34 ± 2 kJ/mol; barrier 84 ± 2 kJ/mol
3. C=O.C=[OH+].CCl; reaction energy -1 ± 2 kJ/mol; barrier 226 ± 2 kJ/mol